Calculated barriers (gas phase, no zero-point energy; machine-learned potential)

{
  "reactant": "CCC1=C(C)CC=N1",
  "reactions_kcal_mol": [
    {
      "product": "CCC1=NCC=C1C",
      "barrier": 28.6,
      "error": 0.6,
      "type": "[1,5] hydrogen shift"
    },
    {
      "product": "CCC1=NC=CC1C",
      "barrier": 30.7,
      "error": 0.6,
      "type": "[1,5] hydrogen shift"
    },
    {
      "product": "C=C1CCN=C1CC",
      "barrier": 78.6,
      "error": 0.6,
      "type": "[1,5] hydrogen shift"
    },
    {
      "product": "C.C=C1CC=NC1=C",
      "barrier": 81.3,
      "error": 2.1,
      "type": "loss of methane"
    }
  ]
}


{
  "reactant": "CN=C=C=C=CP",
  "reactions_kcal_mol": [
    {
      "product": "CN=C=C=C1CP1",
      "barrier": 44.7,
      "error": 0.5
    },
    {
      "product": "CN=C=C=CC=P",
      "barrier": 47.0,
      "error": 0.5,
      "type": "[1,3] hydrogen shift"
    }
  ]
}


{
  "reactant": "CC(=N)C(=N)C(C)O",
  "reactions_kcal_mol": [
    {
      "product": "CC#N.CC(O)[C]N",
      "barrier": 49.9,
      "error": 0.6
    },
    {
      "product": "CC(=O)/C(N)=C(/C)N",
      "barrier": 53.3,
      "error": 0.6
    },
    {
      "product": "CC#N.CC(O)C=N",
      "barrier": 103.4,
      "error": 2.1
    },
    {
      "product": "C.CC(O)C(=N)C#N",
      "barrier": 104.2,
      "error": 0.6,
      "type": "loss of methane"
    }
  ]
}


{
  "reactant": "C=C/C(=C\\P)CN[SiH3]",
  "reactions_kcal_mol": [
    {
      "product": "C/C=C(\\C=P)CN[SiH3]",
      "barrier": 31.2,
      "error": 0.6,
      "type": "[1,5] hydrogen shift"
    },
    {
      "product": "C/C=C1/CN[SiH2]C1P",
      "barrier": 46.8,
      "error": 0.6
    },
    {
      "product": "CC1[SiH2]NC/C1=C/P",
      "barrier": 48.7,
      "error": 0.6
    },
    {
      "product": "C/C=C1\\CN[SiH2]C1P",
      "barrier": 54.0,
      "error": 0.6
    },
    {
      "product": "[SiH3]NCC1=CCPC1",
      "barrier": 57.4,
      "error": 0.6
    },
    {
      "product": "C=CC(=C)C=P.N[SiH3]",
      "barrier": 59.6,
      "error": 0.6
    },
    {
      "product": "C=N[SiH3].CC=C=CP",
      "barrier": 63.8,
      "error": 0.6
    }
  ]
}